Calculated start, saddle point and product (electronic energies, gas phase; ±0.6 kcal/mol)

COC(C)C(C)(F)F → C=C(F)C(C)OC.F (loss of hydrogen fluoride)

Reactant (Å):
C -0.405 -0.097 -2.216
O -0.383 -0.563 -0.886
C 0.319 0.286 -0.004
C 1.821 0.250 -0.213
C -0.065 -0.153 1.403
C -1.539 -0.239 1.669
F 0.499 0.743 2.272
F 0.514 -1.356 1.678
H -0.787 0.927 -2.265
H 0.583 -0.129 -2.679
H -1.072 -0.753 -2.768
H -0.051 1.314 -0.115
H 2.084 0.669 -1.182
H 2.319 0.839 0.555
H 2.178 -0.776 -0.160
H -2.001 0.725 1.472
H -1.692 -0.507 2.712
H -1.982 -0.989 1.023

Transition state (Å), 66.7 kcal/mol above it:
C -0.212 -0.532 -2.325
O -0.284 -0.877 -0.956
C 0.215 0.142 -0.102
C 1.722 0.276 -0.139
C -0.307 -0.286 1.243
C -1.606 -0.067 1.710
F 0.233 1.454 2.137
F 0.463 -1.092 1.910
H -0.701 0.429 -2.510
H 0.820 -0.480 -2.676
H -0.733 -1.311 -2.871
H -0.266 1.096 -0.334
H 2.039 0.639 -1.114
H 2.035 0.989 0.619
H 2.191 -0.687 0.048
H -0.993 0.946 2.190
H -1.956 -0.720 2.495
H -2.318 0.270 0.972

Product (Å), at 21.6 kcal/mol:
C -0.083 -0.785 -2.466
O -0.277 -1.129 -1.110
C -0.010 -0.062 -0.218
C 1.464 0.313 -0.164
C -0.503 -0.517 1.119
C -1.537 -0.035 1.800
F 0.382 2.236 2.594
F 0.225 -1.515 1.637
H -0.634 0.125 -2.723
H 0.972 -0.644 -2.706
H -0.470 -1.612 -3.054
H -0.607 0.812 -0.504
H 1.797 0.696 -1.126
H 1.628 1.089 0.582
H 2.059 -0.561 0.094
H -0.117 1.477 2.413
H -1.809 -0.446 2.760
H -2.139 0.747 1.365

Changing bonds at start, saddle and product (Å; atoms numbered as listed): C5–F7 1.37, 2.03, 3.25; C6–H16 1.09, 1.28, 2.16; F7–H16 2.63, 1.33, 0.93